Calculated reactions (gas phase, electronic energies; ±3 kJ/mol)

reaction, barrier (kJ/mol)
COC(N)CC(C)=C=O>>COC1CC(C)=C(O)N1,155
COC(N)CC(C)=C=O>>CO[C@@H]1C[C@H](C)C(=O)N1,198
COC(N)CC(C)=C=O>>CO[C@@H]1C[C@@H](C)C(=O)N1,203
COC(N)CC(C)=C=O>>CC(=C=O)CC=N.CO,245
COC(N)CC(C)=C=O>>C[C@@]1(C=O)CO[C@@H](N)C1,246
COC(N)CC(C)=C=O>>CC(=C=O)/C=C/N.CO,260
COC(N)CC(C)=C=O>>CC1(C)CC(N)OC1=O,274
COC(N)CC(C)=C=O>>CO/C=C/C(C)=C=O.N,309